[4+2] cycloaddition, calculated barrier and reaction energy (gas phase, no zero-point energy; relative to separate molecules; ±0.8 kcal/mol)

barrier, reaction energy in kcal/mol
C=C(Cl)C(=O)Cl.CC1=C(C=O)N1>>C[C@]12N[C@@]1(C=O)CC(Cl)=C(Cl)O2  10.1  -61.0
C=C(CF)N=N.SC1=C2CC2=CO1>>N=N[C@]1(CF)C[C@@]2(S)O[C@@H]1C1=C2C1  10.9  -25.9
CC1=COOO1.O=C(Cl)/N=N/Br>>C[C@]12OOO[C@H]1N(Br)N=C(Cl)O2  19.3  -26.4
CCCC=C=O.N=C(Cl)C#CBr>>CCCC1C(=O)NC(Cl)=C=C1Br  21.0  -39.1
C=C(Cl)C(=O)Cl.CC1=C(C=O)N1>>C=C(Cl)[C@]1(Cl)OC=C2N[C@]2(C)O1  21.7  -9.3
Cc1coc(Br)c1.S=C1CCCN1>>CC1=C[C@]2(Br)O[C@H]1S[C@]21CCCN1  25.3  +0.8
C=C=CCON.CC(C)=NC=O>>CC1(C)C/C(=C/CON)OC=N1  26.6  -42.8
BrC1CN=CS1.C#C/C=C(/N)O>>N[C@]1(O)C=C=C[C@H]2S[C@H](Br)CN21  33.5  +6.0
Fc1cncs1.N#C/N=C(\Cl)Br>>F[C@]12N=C=N[C@@](Cl)(Br)[C@H]1N=CS2  36.5  +11.0
Fc1cncs1.N#C/N=C(\Cl)Br>>F[C@]12SC=N[C@H]1N=C=N[C@]2(Cl)Br  37.0  +14.6
Fc1cncs1.N#C/N=C(\Cl)Br>>F[C@]12N=C=N[C@](Cl)(Br)[C@H]1N=CS2  39.1  +11.6
CC/C=N/CN.O=C1CC=C1Br>>CC[C@H]1OC2=C(Br)[C@@H](C2)N1CN  45.0  +43.1